Calculated reactions, lowest barriers found (electronic energies, gas phase; reactants and products apart; closed-shell steps only)

{
  "reactant": "N#CC1NCS1.NCOC=S",
  "reactions_kj_mol": [
    {
      "product": "N=C(NCOC=S)C1NCS1",
      "barrier": 240,
      "reaction_energy": -63,
      "error": 3,
      "type": "addition"
    },
    {
      "product": "N#CC1SCN1SCOCN",
      "barrier": 255,
      "reaction_energy": 4,
      "error": 3,
      "type": "addition"
    }
  ]
}

---

{
  "reactant": "COC([SiH3])C(C)=O",
  "reactions_kj_mol": [
    {
      "product": "CO/C=C(/C)O[SiH3]",
      "barrier": 126,
      "reaction_energy": -67,
      "error": 2,
      "type": "[1,3] shift of a group"
    },
    {
      "product": "C=C(O)C([SiH3])OC",
      "barrier": 285,
      "reaction_energy": 46,
      "error": 2,
      "type": "[1,3] hydrogen shift"
    }
  ]
}

---

{
  "reactant": "O=C1N=CO[C@H]2C=C(Br)O[C@H]12",
  "reactions_kj_mol": [
    {
      "product": "Brc1ccco1.O=C=NC=O",
      "barrier": 132,
      "reaction_energy": -49,
      "error": 3,
      "type": "retro-[4+2] cycloaddition"
    },
    {
      "product": "O=C(Br)[C@H]1[C@@H]2OC=NC(=O)[C@@H]21",
      "barrier": 246,
      "reaction_energy": -61,
      "error": 9,
      "type": "[1,3] shift of a group"
    },
    {
      "product": "C=NC(=O)C1OC(Br)=CC1=O",
      "barrier": 264,
      "reaction_energy": -26,
      "error": 3
    },
    {
      "product": "O=C1N=CO/C(=C/[C]Br)C1O",
      "barrier": 333,
      "reaction_energy": 222,
      "error": 9
    }
  ]
}